Calculated reactions (gas phase, electronic energies; products apart)

O=C[CH:2](C=[CH2:1])[O:3]C#[N:4] → O=C/[CH:2]=C/[CH2:1][N:4]=C=[O:3] ([3,3] sigmatropic shift): broken C2-O3; formed C1-N4; barrier 16.6 ± 0.6 kcal/mol, ΔE -31.5 ± 0.6 kcal/mol

C=[CH:1][CH:2](C=O)[O:3]C#[N:4] → C(=[O:3])=[NH:4].C=[C:1]=[CH:2]C=O (loss of isocyanic acid): broken C1-H5, C2-O3; formed N4-H5; barrier 42.3 ± 0.6 kcal/mol, ΔE -5.5 ± 0.6 kcal/mol

C=C[CH:1](C=[O:2])OC#N → C=C/[C:1](=C\[OH:2])OC#N ([1,3] hydrogen shift): broken C1-H3; formed O2-H3; barrier 68.7 ± 0.6 kcal/mol, ΔE 2.9 ± 0.6 kcal/mol

N#CO[CH:3](C=[O:4])[CH:2]=[CH2:1] → N#CO/[CH:3]=C/[OH:4].[CH:1]#[CH:2] (loss of acetylene): broken C1-H5, C2-C3; formed O4-H5; barrier 73.1 ± 0.6 kcal/mol, ΔE 48.6 ± 0.6 kcal/mol

O=CC(C=[CH2:1])O[C:2]#[N:3] → O=CC1C=[CH:1][C:2](=[NH:3])O1 (rearrangement): broken C1-H4; formed C1-C2, N3-H4; barrier 81.7 ± 0.6 kcal/mol, ΔE -25.8 ± 0.6 kcal/mol

---

N#C[CH:2](C=[CH2:1])[O:3]C#[N:4] → N#C/[CH:2]=C/[CH2:1][N:4]=C=[O:3] ([3,3] sigmatropic shift): broken C2-O3; formed C1-N4; barrier 15.7 ± 0.6 kcal/mol, ΔE -34.7 ± 0.6 kcal/mol

C=C[CH:1](C#[N:4])[O:2]C#[N:3] → C=C[CH:1]=C=[N:4][N:3]=C=[O:2] ([3,3] sigmatropic shift): broken C1-O2; formed N3-N4; barrier 36.4 ± 0.6 kcal/mol, ΔE 19.1 ± 0.6 kcal/mol

C=[CH:1][CH:2](C#N)[O:3]C#[N:4] → C(=[O:3])=[NH:4].C=[C:1]=[CH:2]C#N (loss of isocyanic acid): broken C1-H5, C2-O3; formed N4-H5; barrier 42.9 ± 0.6 kcal/mol, ΔE -5.7 ± 0.6 kcal/mol

N#CC(C=[CH2:1])O[C:2]#[N:3] → N#CC1C=[CH:1][C:2](=[NH:3])O1 (rearrangement): broken C1-H4; formed C1-C2, N3-H4; barrier 83.2 ± 0.6 kcal/mol, ΔE -27.7 ± 0.6 kcal/mol

N#CO[CH:3](C#[N:4])[CH:2]=[CH2:1] → N#CO[CH:3]=C=[NH:4].[CH:1]#[CH:2] (loss of acetylene): broken C1-H5, C2-C3; formed N4-H5; barrier 86.9 ± 0.6 kcal/mol, ΔE 67.8 ± 0.6 kcal/mol

---

CC(C)(C)[CH:2](C=[CH2:1])[O:3]C#[N:4] → CC(C)(C)/[CH:2]=C/[CH2:1][N:4]=C=[O:3] ([3,3] sigmatropic shift): broken C2-O3; formed C1-N4; barrier 17.2 ± 0.7 kcal/mol, ΔE -23.6 ± 0.7 kcal/mol

C=[CH:1][CH:2](C(C)(C)C)[O:3]C#[N:4] → C(=[O:3])=[NH:4].C=[C:1]=[CH:2]C(C)(C)C (loss of isocyanic acid): broken C1-H5, C2-O3; formed N4-H5; barrier 43.0 ± 0.7 kcal/mol, ΔE 3.9 ± 0.7 kcal/mol

C[C:3](C)([CH:2](C=[CH2:1])OC#N)[CH3:4] → C[C:3](C)=[CH2:4].N#CO/[CH:2]=C/[CH3:1] (fragmentation): broken C2-C3, C4-H5; formed C1-H5; barrier 64.0 ± 0.7 kcal/mol, ΔE 24.7 ± 0.7 kcal/mol

CC(C)(C)C(C=[CH2:1])O[C:2]#[N:3] → CC(C)(C)C1C=[CH:1][C:2](=[NH:3])O1 (rearrangement): broken C1-H4; formed C1-C2, N3-H4; barrier 83.7 ± 0.7 kcal/mol, ΔE -25.6 ± 0.7 kcal/mol

CC(C)(C(OC#N)[CH:2]=[CH2:1])[CH3:3] → CC1(C)C(OC#N)[CH2:2][CH2:1][CH2:3]1 (rearrangement): broken C3-H4; formed C1-C3, C2-H4; barrier 106.5 ± 0.7 kcal/mol, ΔE -17.0 ± 0.7 kcal/mol

---

CC#C[CH:2](C=[CH2:1])[O:3]C#[N:4] → CC#C/[CH:2]=C/[CH2:1][N:4]=C=[O:3] ([3,3] sigmatropic shift): broken C2-O3; formed C1-N4; barrier 14.1 ± 0.6 kcal/mol, ΔE -30.2 ± 0.6 kcal/mol

CC#C[CH:2](C=[CH2:1])[O:3]C#[N:4] → CC#C/[CH:2]=C\[CH2:1][N:4]=C=[O:3] ([3,3] sigmatropic shift): broken C2-O3; formed C1-N4; barrier 14.8 ± 0.6 kcal/mol, ΔE -30.8 ± 0.6 kcal/mol

C=C[CH:1](C#[C:4]C)[O:2]C#[N:3] → C=C[CH:1]=C=[C:4](C)[N:3]=C=[O:2] ([3,3] sigmatropic shift): broken C1-O2; formed N3-C4; barrier 15.7 ± 0.6 kcal/mol, ΔE -30.8 ± 0.6 kcal/mol

C=[CH:1][CH:2](C#CC)[O:3]C#[N:4] → C(=[O:3])=[NH:4].C=[C:1]=[CH:2]C#CC (loss of isocyanic acid): broken C1-H5, C2-O3; formed N4-H5; barrier 39.6 ± 0.6 kcal/mol, ΔE -1.1 ± 0.6 kcal/mol

C=C[CH:1]([O:2]C#[N:3])[C:4]#[C:5]C → C=C[CH:1]1[C:4]([N:3]=C=[O:2])=[C:5]1C (rearrangement): broken C1-O2; formed C1-C5, N3-C4; barrier 42.9 ± 0.8 kcal/mol, ΔE -12.1 ± 0.6 kcal/mol

N#COC([CH:2]=[CH2:1])[C:3]#C[CH3:4] → N#CO[C@H]1[C@H:2]([CH3:1])[C:3]1=C=[CH2:4] (rearrangement): broken C4-H5; formed C1-H5, C2-C3; barrier 56.5 ± 0.6 kcal/mol, ΔE 16.8 ± 0.7 kcal/mol

---

Fc1ccc([CH:2](C=[CH2:1])[O:3]C#[N:4])cc1 → Fc1ccc(/[CH:2]=C/[CH2:1][N:4]=C=[O:3])cc1 ([3,3] sigmatropic shift): broken C2-O3; formed C1-N4; barrier 14.3 ± 0.9 kcal/mol, ΔE -27.6 ± 0.9 kcal/mol

---

C#C[CH2:4][CH:1](C=C)[O:2]C#[N:3] → C#C/[CH:4]=[CH:1]\C=C.C(=[O:2])=[NH:3] (loss of isocyanic acid): broken C1-O2, C4-H5; formed N3-H5; barrier 32.8 ± 0.6 kcal/mol, ΔE -14.9 ± 0.6 kcal/mol

C#CC[CH:2]([CH:1]=C)[O:3]C#[N:4] → C#CC[CH:2]=[C:1]=C.C(=[O:3])=[NH:4] (loss of isocyanic acid): broken C1-H5, C2-O3; formed N4-H5; barrier 45.6 ± 0.6 kcal/mol, ΔE 3.7 ± 0.6 kcal/mol

N#COC([CH:2]=[CH2:1])[CH2:3]C#[CH:4] → N#CO[C@@H]1[C@@H:2]([CH3:1])[CH:4]=C=[CH:3]1 (rearrangement): broken C3-H5; formed C1-H5, C2-C4; barrier 78.8 ± 2.1 kcal/mol, ΔE 30.8 ± 2.1 kcal/mol

N#COC(C=[CH2:1])C[C:2]#[CH:3] → N#COC1C=[CH:1][C:2](=[CH2:3])C1 (rearrangement): broken C1-H4; formed C1-C2, C3-H4; barrier 79.1 ± 0.6 kcal/mol, ΔE -36.4 ± 0.6 kcal/mol